Easiest reactions found, calculated (gas phase, electronic energies; reactants and products apart; closed-shell steps only)

product, reaction energy, barrier (kJ/mol)

**CC/C(N)=C(\C)NC#N**
CCC(=N)C(C)(N)C#N	-31 ± 3	260 ± 3
CC/C([NH-])=C(\C)NC#[NH+]	228 ± 3	277 ± 3
CC/C(N)=C1\CN[C]N1	78 ± 3	316 ± 3
C.C=C(N)C(=C)NC#N	75 ± 3	328 ± 9
CCC(=N)C(C)NC#N	-15 ± 3	358 ± 3
**C/C=C\C=O.C=C=C(C)CC**
CC/C(C)=C1\CC(C)C=CO1	-173 ± 2	133 ± 2
C#C[C@@](C)(CC)[C@H](C=O)CC	-76 ± 2	155 ± 2
**C=C(C)C(=O)Cl.CCOC(=N)N**
CCOC(=N)NCC(C)C(=O)Cl	-66 ± 4	172 ± 4
CCOC(=N)NC(C)(C)C(=O)Cl	-77 ± 4	189 ± 4
C/C(CC(C)OC(=N)N)=C(/O)Cl	-37 ± 4	258 ± 4
**C=CC1C=C(C)CNC1**
CC1=CNC[C@@H]2[C@H](C)[C@H]12	8 ± 3	176 ± 3
C=C/C=C\C(C)CN=C	61 ± 3	308 ± 3
C=CC/C=C(/C)CN=C	77 ± 3	431 ± 3
**CO/C(C)=C(\C)C(C)O**
C=C/C(C)=C(\C)OC.O	42 ± 2	270 ± 2
C/C=C(/C)OC.CC=O	55 ± 2	288 ± 2
CO[C@@H](C)[C@@]1(C)O[C@@H]1C	29 ± 2	304 ± 2
C=C=C(C)C(C)O.CO	122 ± 2	318 ± 2
C.CO/C(C)=C(\C)C=O	21 ± 2	364 ± 2
**COC(C)(C)N(C)CS**
COC(C)(C)[NH+](C)C[S-]	70 ± 3	110 ± 3
C=C(C)N(C)CS.CO	60 ± 3	222 ± 3